Calculated reaction path (gas phase, electronic energies; from a machine-learned potential, ±0.5 kcal/mol)

CC(CO)N=C=S → CC1COC(S)=N1

14
reactant, positions in Å
C 1.242 -0.936 -0.364
C -0.209 -0.509 -0.509
C -0.354 0.977 -0.827
O 0.263 1.804 0.134
N -0.933 -0.806 0.706
C -1.083 -0.448 1.833
S -1.368 -0.040 3.334
H 1.765 -0.773 -1.306
H 1.308 -1.988 -0.103
H 1.725 -0.344 0.409
H -0.688 -1.070 -1.311
H 0.150 1.172 -1.773
H -1.412 1.222 -0.944
H -0.277 1.819 0.928

14
transition state, 46.4 kcal/mol above the reactant
C 1.272 -1.055 -0.679
C -0.177 -0.624 -0.544
C -0.361 0.907 -0.611
O -0.175 1.252 0.781
N -0.715 -0.992 0.776
C -0.727 0.028 1.506
S -1.310 0.750 2.926
H 1.647 -0.836 -1.678
H 1.358 -2.124 -0.500
H 1.891 -0.534 0.052
H -0.786 -1.106 -1.307
H 0.393 1.423 -1.197
H -1.367 1.187 -0.921
H -0.815 1.802 1.604

14
product, +1.5 kcal/mol relative to the reactant
C 1.233 -1.192 -0.668
C -0.177 -0.634 -0.595
C -0.242 0.887 -0.813
O -0.387 1.424 0.521
N -0.715 -0.810 0.767
C -0.741 0.350 1.275
S -1.185 0.687 2.929
H 1.633 -1.095 -1.678
H 1.238 -2.244 -0.388
H 1.883 -0.652 0.019
H -0.824 -1.155 -1.298
H 0.662 1.307 -1.245
H -1.112 1.192 -1.391
H -1.138 2.014 2.770

Bond lengths, start to saddle to product (Å; atoms in order): O4-H14 0.96, 1.18, 2.44; O4-C6 3.13, 1.53, 1.36; S7-H14 3.23, 1.76, 1.34


CS(=O)CCBr.C[O-] → C=S([O-])CCBr.CO (hydrogen transfer between molecules)

18
reactant, positions in Å
C -0.722 1.427 0.175
C 0.216 1.359 -1.006
Br -0.804 1.692 -2.654
S 0.192 1.317 1.744
C 0.339 -0.452 1.800
O -0.770 1.750 2.805
H -1.233 2.386 0.246
H -1.459 0.625 0.157
H 0.692 0.362 -1.106
H 0.952 2.157 -0.977
H -0.665 -0.852 1.950
H 0.796 -0.816 0.837
H 0.967 -0.692 2.656
C 0.280 -2.142 -1.198
O 1.293 -1.332 -0.774
H -0.456 -2.402 -0.396
H -0.337 -1.703 -2.015
H 0.622 -3.123 -1.593

18
transition state, 3.2 kcal/mol above the reactant
C -0.735 1.453 0.135
C 0.194 1.403 -1.051
Br -0.814 1.720 -2.713
S 0.192 1.308 1.700
C 0.349 -0.429 1.711
O -0.773 1.812 2.735
H -1.244 2.412 0.211
H -1.472 0.650 0.110
H 0.677 0.431 -1.162
H 0.928 2.202 -1.021
H -0.648 -0.851 1.873
H 0.876 -0.899 0.554
H 0.995 -0.680 2.553
C 0.260 -2.206 -1.006
O 1.282 -1.405 -0.531
H -0.477 -2.456 -0.219
H -0.317 -1.738 -1.825
H 0.629 -3.166 -1.398

18
product, -0.8 kcal/mol relative to the reactant
C -0.748 1.500 0.120
C 0.209 1.377 -1.032
Br -0.736 1.590 -2.755
S 0.132 1.426 1.719
C 0.363 -0.268 1.771
O -0.903 1.984 2.666
H -1.256 2.463 0.112
H -1.488 0.699 0.126
H 0.693 0.409 -1.090
H 0.951 2.170 -1.032
H -0.604 -0.777 1.877
H 1.115 -1.144 0.311
H 1.018 -0.495 2.614
C 0.190 -2.290 -0.960
O 1.373 -1.701 -0.487
H -0.346 -2.831 -0.171
H -0.505 -1.554 -1.385
H 0.447 -2.999 -1.748

Changing bonds at start, saddle and product (Å; atoms numbered as listed): C5-H12 1.13, 1.36, 1.86; H12-O15 1.76, 1.26, 1.01